Loss of hydrogen cyanide: 7 computed examples (electronic energies, gas phase; products apart; closed-shell steps only; from a machine-learned potential)

(barrier, reaction energy; kJ/mol)
C=NN(C#CO)C=C=O | C#N.O=C/C=N/C#CO | 150 ± 3 | -107 ± 3
C=NN(C#CO)C=C=O | C#N.O=C/C=N\C#CO | 147 ± 3 | -97 ± 3
N=CON | C#N.[NH3+][O-] | 136 ± 1 | 154 ± 1
C=NN(C#CO)C=C=O | C#N.O=C=CN=C=CO | 111 ± 3 | -135 ± 3
CC(S)(CO)OCC(=O)C#N | C#N.CC(S)(CO)OC=C=O | 333 ± 3 | 148 ± 3
N=CCSCO | C#N.CSCO | 439 ± 2 | 36 ± 2
C=NC(=C=NO)CCl | C#N.ONC#CCCl | 229 ± 3 | 83 ± 2